Computed reactant, transition state and product (gas phase, no zero-point energy; from a machine-learned potential, ±0.8 kcal/mol)

CC#CN(CN=N)SSCO → CC12[C]N(SSCO)CN1N2

Reactant (Å):
C -2.889 0.425 0.833
C -1.543 -0.049 0.517
C -0.450 -0.488 0.246
N 0.776 -0.972 -0.056
C 1.621 -1.432 1.026
N 1.557 -2.892 1.303
N 0.838 -3.600 0.593
S 1.461 -0.549 -1.554
S 2.190 1.335 -1.348
C 0.712 2.361 -1.672
O -0.070 2.619 -0.550
H -3.098 0.274 1.889
H -2.990 1.488 0.617
H -3.635 -0.118 0.256
H 1.349 -0.936 1.956
H 2.661 -1.213 0.793
H 0.359 -3.027 -0.132
H 0.163 1.862 -2.472
H 1.100 3.315 -2.024
H -0.428 1.782 -0.224

Transition state (Å), 35.2 kcal/mol above it:
C -2.640 -1.046 1.257
C -1.355 -0.985 0.550
C -0.487 -0.242 -0.019
N 0.837 -0.214 -0.092
C 1.582 -1.315 0.752
N 0.622 -1.963 1.554
N -0.334 -2.496 0.847
S 1.576 0.159 -1.604
S 2.350 1.998 -1.305
C 0.888 3.026 -1.690
O -0.098 3.010 -0.707
H -2.450 -1.258 2.309
H -3.160 -0.095 1.181
H -3.269 -1.840 0.859
H 2.348 -0.830 1.349
H 2.014 -1.958 -0.022
H -0.053 -2.628 -0.139
H 0.520 2.695 -2.661
H 1.267 4.044 -1.761
H -0.470 2.122 -0.658

Product (Å), at +3.6 kcal/mol:
C -1.687 -0.574 2.057
C -0.707 -0.993 1.015
C -0.304 -0.060 -0.085
N 0.938 -0.373 -0.323
C 1.520 -1.439 0.539
N 0.421 -1.872 1.375
N -0.728 -2.382 0.574
S 1.910 0.280 -1.623
S 1.769 2.261 -1.361
C 0.137 2.634 -2.137
O -0.930 2.518 -1.275
H -1.830 -1.386 2.765
H -1.327 0.308 2.584
H -2.638 -0.331 1.587
H 2.305 -1.009 1.160
H 1.927 -2.247 -0.068
H -0.458 -2.407 -0.412
H 0.080 1.977 -3.009
H 0.219 3.673 -2.458
H -0.925 1.605 -0.907

Bond lengths, start to saddle to product (Å; atoms in order): C2-N6 4.28, 2.42, 1.47; C2-N7 4.28, 1.85, 1.46